Isomers by computed energy, kcal/mol (gas phase, electronic energies; best shapes found)

isomer,energy
B/C=C(/Cl)C(=C)Cl,0.0
BC1CC(Cl)=C1Cl,8.4 ± 0.5
BC1(Cl)CC=C1Cl,10.2 ± 0.5

isomer,energy
CC1(C=O)SN=C1CN,0.0
C/C(C=O)=C(/CN)N=S,18.0 ± 2.1
CC1=COC12CNSN2,23.1 ± 2.1
C=C=CO/C(CN)=N\S,33.2 ± 2.1
CC1=COC1(CN)N=S,40.5 ± 2.1

isomer,energy
CCC[C@@]1(C)N=CC[C@]1(C)S,0.0
CCCC(C)/N=C\CC(C)=S,16.5 ± 0.8
C/C=N\C(C)(CCC)C(C)=S,20.1 ± 0.8

isomer,energy
COC1(F)CCN(C)C=C1Cl,0.0
C=C[C@@](F)(OC)[C@H](Cl)/C=N/C,17.9 ± 0.8
CO[C@@]1(F)[C@@H]2[C@H](Cl)N(C)C[C@@H]21,19.1 ± 0.8
COC1(F)[CH-]C[NH+](C)C=C1Cl,75.3 ± 0.8

isomer,energy
CN/C(C)=C(/C#[O+])S[S-],0.0
CNC1(C)SSC1=C=O,8.3 ± 0.6
CN/C(C)=C(\C#[O+])S[S-],8.9 ± 0.6
CNC(C)([S-])C(=S)C#[O+],39.9 ± 2.1

isomer,energy
BC(CN(C)C)OC,0.0
BC(COC)N(C)C,0.7 ± 0.6
[BH3-]C(C=[N+](C)C)OC,6.4 ± 0.6

isomer,energy
C=C(N=O)/N=C/N,0.0
N/C=N\CC#[N+][O-],1.1 ± 0.5
C=N/C(=C/N)N=O,3.2 ± 0.5
C=NC(N)C#[N+][O-],13.2 ± 0.5
N=CC1(N=O)CN1,21.8 ± 0.5
N[C@@H]1N2C[C@]12N=O,42.4 ± 0.5

isomer,energy
CO[C@@H]1C(=N)[C@@](C)(O)CC1=S,0.0
C=C(O)C(=N)C(OC)C(=C)S,12.7 ± 0.8
C=C(O)C(=N)C(OC)C(C)=S,15.1 ± 0.8
C=C(O)[C@H]1NSC(=C)[C@@H]1OC,18.1 ± 0.8

isomer,energy
C=C/C=N/[SiH](C)C,0.0
C=C(C=N)[SiH](C)C,9.4 ± 0.5
C=C=CN[SiH](C)C,15.8 ± 0.5
C=C[CH-][NH+]=[Si](C)C,35.0 ± 2.1

isomer,energy
CO/C(=C/N)CC=N,0.0
COC(C=N)/C=C\N,1.4 ± 0.6
COC(C=N)CC=N,1.6 ± 0.6
CO[C@@]1(C=N)C[C@@H]1N,10.4 ± 0.6